Calculated relative energies of isomers, kcal/mol (gas phase, no zero-point energy; best shapes found; ±0.5 kcal/mol)

C=C1CC=CC=N1  0.0
C=C=N/C=C\C=C  26.8
C=CC1C=NC1=C  31.8
C=C=C/C=N\C=C  35.0
C=C=NC1C=CC1  40.4

---

O=C1/C(=C\O)CCC1CF  0.0
O=C[C@H]1CC[C@@H](CF)C1=O  3.4
O=CC1CCC(CF)=C1O  12.1
O=C=C(C=O)CCCCF  18.1
C=CC(CF)C(=O)/C=C\O  18.4
O=C=CCCC(C=O)CF  27.2
C=CC(CF)/C(O)=C\C=O  28.8
C=CC(C=O)/C(O)=C\CF  35.6

---

[C-]#[N+]C1(C#N)CCC1=O  0.0
N#CC12N=C1CCC2=O  8.8
N#CC12N=C1CC=C2O  20.2
N=C=C1N=C=CCC1=O  29.9

---

C1CNCSC1  0.0
CC1CNCS1  0.1
C=CCSCN  16.5
C=NCCCS  17.2
C=NCSCC  18.0
C=CCNCS  20.4
SCCC1CN1  24.5

---

CC(N(C)C)N(N)C#N  0.0
CN(C)C1CN[C]N1N  16.3
CC(N(C)C)N1NC1=N  21.2

---

C=NCPC(=O)O  0.0
O=C1CN(CO)P1  15.8
O=C1CN(O)CP1  36.3
OC1=PCN(O)C1  41.7
CC(=O)PCN=O  49.5
CPC(=O)CN=O  53.1
C=[N+]([O-])CPC=O  57.0
OC12CN(CP1)O2  57.4
C=C(O)PCN=O  59.0